Computed reactions, easiest found (electronic energies, gas phase; products apart; machine-learned potential, ±0.7 kcal/mol)

# CO/C(CC(F)F)=N/CO

| product | barrier (kcal/mol) | reaction energy (kcal/mol) |
|---|---|---|
| C=O.COC(=N)CC(F)F | 48 | 15 |
| CN(CO)C(=O)CC(F)F | 55 | -19 |
| C=N/C(=C/C(F)F)OC.O | 55 | 26 |
| C=N/C(=C\C(F)F)OC.O | 59 | 22 |
| COC(/C=C/F)=N/CO.F | 66 | 20 |